Computed reactions and their energies (electronic energies, gas phase; relative to separate molecules; products apart, ions in contact; closed-shell steps only; ±0.6 kcal/mol)

Start: CSCC(C)=O.ONC/C=C\Br
1. CS/C=C(\C)OC(CBr)CNO; reaction energy -5 kcal/mol
2. CSC[C@H](CNO)[C@H](Br)C(C)=O; reaction energy -25 kcal/mol

---

Start: C=C/C(=C/NO)CCC
1. C=CC(=C)/C=N/O.CC; reaction energy 10 kcal/mol
2. C/C=C(/C=N/O)CCC; reaction energy -15 kcal/mol

---

Start: C=C1CC1=C.NC(=O)S
1. C=C1CC1(C)OC(N)=S; reaction energy -22 kcal/mol
2. CC1=C(CSC(N)=O)C1; reaction energy -24 kcal/mol
3. C=C1CC1COC(N)=S; reaction energy -22 kcal/mol
4. C=C1CC1(C)SC(N)=O; reaction energy -35 kcal/mol
5. NC1(S)CC2=C(CO1)C2; reaction energy 11 kcal/mol
6. CC1=C(CNC(=O)S)C1; reaction energy -18 kcal/mol

---

Start: CC(=N)CC=N.CS/C(C)=N\N
1. CS[C@](C)(N=N)[C@H](N)CC(C)=N; reaction energy -7 kcal/mol

---

Start: CC(=O)OC/N=C(\N)[O-]
1. C=C([O-])OCN=C=O.N; reaction energy 20 kcal/mol
2. CC(=O)O/C=N\[C-]=O.N; reaction energy 41 kcal/mol

---

Start: COc1cnco1
1. CO/C=N\C=C=O; reaction energy 20 kcal/mol
2. COC=C=NC=O; reaction energy 34 kcal/mol
3. C1=NCOC12CO2; reaction energy 20 kcal/mol